Computed reactions, easiest found (electronic energies, gas phase; products apart; closed-shell steps only; machine-learned potential)

reaction, barrier, reaction energy (kcal/mol)
COCSSC >> C=S=S.COC  59.0 ± 2.0  34.2 ± 0.4
COCSSC >> C.COC=S=S  69.3 ± 2.0  23.8 ± 0.4
COCSSC >> C=S.COCS  73.9 ± 0.4  32.9 ± 0.4
COCSSC >> COC=S.CS  74.1 ± 0.4  13.9 ± 0.4
COCSSC >> C=S.COSC  75.0 ± 2.0  41.4 ± 0.4
COCSSC >> C=O.CSSC  81.1 ± 0.4  10.3 ± 0.4
COCSSC >> C.CSSC=O  89.5 ± 2.0  -5.2 ± 0.4
CCSSCOC >> C=C.COCSS  65.3 ± 0.6  28.1 ± 0.5
CCSSCOC >> C=S.CCSOC  73.2 ± 0.5  41.7 ± 0.5
CCSSCOC >> CCS.COC=S  75.0 ± 0.6  14.4 ± 0.5
CCSSCOC >> CC=S.COCS  75.2 ± 0.5  28.3 ± 0.5
CCSSCOC >> C.CCSSC=O  89.6 ± 2.1  -5.5 ± 0.5